Calculated relative energies of isomers, kJ/mol (gas phase, no zero-point energy; best shapes found)

isomer,energy
CC1(Cl)C=NCO1,0
CC1=CNC(Cl)O1,15 ± 2
ClCC1C=NCO1,28 ± 2
C=NC(Cl)C(C)=O,38 ± 2
[C-]#[N+]COC(C)Cl,96 ± 2
C=C(Cl)/C=N\CO,99 ± 2

---

isomer,energy
COC(C=O)=C(C)C,0
COC1=COCC1C,18 ± 1
CO[C@H]1[C]OC[C@H]1C,188 ± 1
COC1=C[OH+]C[C-]1C,324 ± 2

---

isomer,energy
CC/C=C1/C(=O)C(=N)CC1N,0
CCC1CC(=[NH2+])C([O-])=C1C=N,17 ± 3
C=C(N)C(=O)/C(C=N)=C/CC,45 ± 3
CC/C=C(\C=N)C(=O)C(C)=N,49 ± 3
C=C(N)C1=C(C=N)C(CC)O1,123 ± 3

---

isomer,energy
CC1(O)CCNC1=S,0
CC1(O)CCSC1=N,20 ± 2
CCSC(=N)C(C)=O,64 ± 2
CC(O)(C#N)CCS,72 ± 2

---

isomer,energy
CCCCC(=O)NC,0
CCCCC(=N)OC,71 ± 2
CCC/C=C(/N)OC,132 ± 2

---

isomer,energy
C=CC(CSC)C(O)=S,0
C=CCC(SC)C(O)=S,2 ± 3
C=C[C@H]1[C@@H](SC)[C@]1(O)S,99 ± 3